Computed activation energies (gas phase, no zero-point energy; ±0.03 eV)

Reactions of C[C@@]1(F)CN[C@]2(F)N[C@@H]2C1=O

| product | barrier (eV) |
|---|---|
| CC1(F)CNC(F)=[NH+]C=C1[O-] | 1.55 |
| C[C@@]1(F)CN=C(F)[C@H](N)C1=O | 2.60 |

---

Reactions of COCOCC(C)(N)O

| product | barrier (eV) |
|---|---|
| COCOCC(C)=O.N | 1.72 |
| COCOCC(C)=N.O | 2.36 |
| COCO/C=C(\C)N.O | 2.80 |
| C=O.COCC(C)(N)O | 3.45 |
| C.COCOCC(N)=O | 3.49 |
| CC(N)=O.COCOC | 3.53 |
| C.COCOCC(=N)O | 4.38 |

---

Reactions of COC(C)N(C)SCN=N

| product | barrier (eV) |
|---|---|
| CNC(C)OC.N=NC=S | 2.05 |
| C=COC.CNSCN=N | 3.23 |
| CN[N-]C/[S+]=N\C(C)OC | 3.30 |

---

Reactions of C=CC(N)N(N)CO

| product | barrier (eV) |
|---|---|
| C=CC(N)NN.C=O | 1.84 |
| C/C=C/N.N=NCO | 1.99 |
| C[C@@H]1OCN(N)[C@H]1N | 2.46 |
| NC1CCOCN1N | 3.00 |
| C=CC(N)/N=C\O.N | 3.22 |